Calculated barriers (gas phase, electronic energies; closed-shell steps only; from a machine-learned potential, ±2 kcal/mol)

**CCC1=C(C(C)C)NO[SiH2]1**

| product | barrier (kcal/mol) | kind |
|---|---|---|
| CCC1(C(=N)C(C)C)O[SiH2]1 | 49.1 | [1,3] shift of a group |
| CC[C@H]1C(C(C)C)=[NH+][Si@H]1[O-] | 49.1 |  |
| CC/C(=[SiH]/O)C(=N)C(C)C | 54.8 |  |